Isomers by computed energy, kJ/mol (electronic energies, gas phase; best shapes found; from a machine-learned potential, ±3 kJ/mol)

| isomer | energy |
|---|---|
| C=C=NC(=S)CBr | 0 |
| C#C/N=C(\S)CBr | 40 |
| C#CN/C(S)=C/Br | 91 |

---

| isomer | energy |
|---|---|
| CC1=N[C@H]1[C@@](C)(F)CO | 0 |
| C[C@H]1N[C@]12OC[C@]2(C)F | 19 |
| CC1=C(C(C)(F)CO)N1 | 132 |

---

| isomer | energy |
|---|---|
| CC1CC1=C=C=NO | 0 |
| C[C@H]1C[C@@H]1C#CN=O | 0 |
| CC1CC=C=C=NO1 | 8 |
| C[C@@]12C[C@@H]1C2=C=NO | 26 |
| CC1[C@@H]2C(=C=NO)[C@@H]12 | 44 |

---

| isomer | energy |
|---|---|
| CC1=CS[C@]2(Cl)CC[C@H]1O2 | 0 |
| CC1(C=O)CC=C(Cl)SC1 | 0 |
| C=CC1(Cl)OC=C(C)CS1 | 70 |
| C/C1=C/O/C(Cl)=C\CSC1 | 86 |
| C=CC(=S)OC(Cl)C(=C)C | 89 |
| C/C=C(/Cl)O/C=C(/C)C=S | 122 |